Computed reactions, easiest found (gas phase, electronic energies; products apart; machine-learned potential)

Start: CC(S)OCO

| product | reaction energy (eV) | barrier (eV) | kind |
|---|---|---|---|
| CC=S.OCO | 0.68 ± 0.02 | 1.78 ± 0.02 |  |
| C=O.CC(O)S | 0.71 ± 0.02 | 2.15 ± 0.02 | loss of formaldehyde |
| C=CS.OCO | 0.80 ± 0.02 | 3.03 ± 0.02 |  |
| CC(S)OC=O.[H][H] | 0.46 ± 0.02 | 3.61 ± 0.02 | loss of hydrogen |
| OCOCCS | 0.13 ± 0.02 | 3.73 ± 0.02 |  |
| C.OCOC=S | 0.35 ± 0.02 | 3.96 ± 0.09 | loss of methane |